Computed barriers and reaction energies (gas phase, no zero-point energy; relative to separate molecules; ±0.8 kcal/mol)

N[C:3]1(O)C(=[NH:1])[CH2:2]1.OCC#C[CH:4]=[S:5]>>N/[C:3](O)=C1/[NH:1][S:5][CH:4](C#CCO)[CH2:2]1
broken C2–C3; formed N1–S5, C2–C4
barrier 20 kcal/mol, energy change -49 kcal/mol